Computed reactions, easiest found (gas phase, electronic energies; ±0.5 kcal/mol)

reactant: S=C1C[BH-]2C3C1[NH+]23
product: S=C1C=CNBC1
barrier: 30.6 kcal/mol
reaction energy: -53.0 kcal/mol

reactant: S=C1C[BH-]2C3C1[NH+]23
product: SC1=C[BH-]2C3C1[NH+]23
barrier: 57.1 kcal/mol
reaction energy: 10.6 kcal/mol

reactant: S=C1C[BH-]2C3C1[NH+]23
product: C=[N+]1BCC([S-])=C1
barrier: 59.6 kcal/mol
reaction energy: -11.5 kcal/mol

reactant: S=C1C[BH-]2C3C1[NH+]23
product: C=C(S)[C@H]1[C@@H]2BN21
barrier: 61.3 kcal/mol
reaction energy: 21.8 kcal/mol

reactant: S=C1C[BH-]2C3C1[NH+]23
product: SC1=C2C3[BH-](C1)[NH+]23
barrier: 68.0 kcal/mol
reaction energy: 58.0 kcal/mol

reactant: S=C1C[BH-]2C3C1[NH+]23
product: C=B[C@H]1N[C@H]1C=S
barrier: 71.6 kcal/mol
reaction energy: 38.6 kcal/mol